Computed reactions, easiest found (gas phase, electronic energies; products apart; ±0.02 eV)

**N#CCCC(N)S**
* N#CCCC([NH3+])[S-], energy change 0.87 eV   activation energy 1.37 eV  ([1,3] hydrogen shift)
* N#CCCC=N.S, energy change 0.72 eV   activation energy 1.96 eV  (loss of hydrogen sulfide)
* N#CC/C=C/N.S, energy change 0.82 eV   activation energy 2.32 eV  (loss of hydrogen sulfide)
* N=C1CCC(N)S1, energy change -0.22 eV   activation energy 2.73 eV
* N=C1CCC(S)N1, energy change -0.23 eV   activation energy 3.00 eV
* CCC#N.NC=S, energy change 0.29 eV   activation energy 3.41 eV